Calculated barriers (gas phase, electronic energies; ±0.4 kcal/mol)

C1C([O:3][CH2:2][SH:1])=[CH:4]1 → C1C(=[O:3])[CH2:4]1.[S:1]=[CH2:2] (fragmentation): broken S1-H5, C2-O3; formed C4-H5; Ea = 29.8 kcal/mol

C1=C([O:3][CH2:2][SH:1])C1 → C1=C([OH:3])C1.[S:1]=[CH2:2] (fragmentation): broken S1-H4, C2-O3; formed O3-H4; Ea = 48.7 kcal/mol